Computed activation energies (gas phase, no zero-point energy; relative to separate molecules; closed-shell steps only; ±0.04 eV)

**C=C(O)C1NN1.CN1CCC1=S**

| product | barrier (eV) | kind |
|---|---|---|
| CN1CCC1SCC(=O)C1NN1 | 1.76 | addition |
| C=C(O)C1NN1C(=S)CCNC | 2.10 |  |